Calculated reaction path (gas phase, no zero-point energy; from a machine-learned potential, ±0.6 kcal/mol)

N#CCCC(=O)CC=O → O=C1CC=C=NC(O)C1

16
reactant, positions in Å
C -0.04 -0.33 -1.45
C -0.99 0.48 -0.59
O -1.39 1.57 -0.93
C -1.41 -0.13 0.74
C 1.26 -0.69 -0.71
C 1.98 0.51 -0.30
N 2.50 1.49 0.03
C -0.49 0.34 1.85
O 0.21 -0.41 2.48
H -0.54 -1.27 -1.73
H 0.17 0.24 -2.34
H -1.40 -1.22 0.72
H -2.42 0.24 0.96
H 1.90 -1.27 -1.37
H 1.06 -1.29 0.17
H -0.48 1.42 2.04

16
transition state, 51.2 kcal/mol above the reactant
C 0.03 -0.63 -1.47
C -1.02 0.30 -0.86
O -1.80 0.87 -1.59
C -1.19 0.51 0.66
C 1.38 -0.55 -0.77
C 1.56 0.63 -0.10
N 1.22 1.44 0.71
C -0.04 0.22 1.59
O 0.45 -0.98 1.59
H -0.36 -1.64 -1.37
H 0.07 -0.39 -2.53
H -2.01 -0.16 0.96
H -1.54 1.53 0.78
H 2.22 -1.12 -1.14
H 0.93 -1.09 0.59
H 0.00 0.75 2.53

16
product, +34.9 kcal/mol relative to the reactant
C 0.02 -0.47 -1.65
C -0.95 0.43 -0.90
O -1.65 1.19 -1.53
C -1.14 0.36 0.63
C 1.41 -0.49 -1.04
C 1.55 0.42 -0.09
N 1.14 1.17 0.78
C 0.09 0.43 1.56
O 0.51 -0.81 2.03
H -0.38 -1.49 -1.60
H 0.01 -0.17 -2.70
H -1.68 -0.56 0.86
H -1.81 1.19 0.85
H 2.17 -1.20 -1.32
H 0.77 -1.34 1.27
H -0.14 1.02 2.45

Bond lengths, start to saddle to product (Å; atoms in order): C5-H15 1.09, 1.52, 2.55; N7-C8 3.68, 1.97, 1.50; O9-H15 2.61, 1.12, 0.96


CN1CNCC12C=C2Br → C#CC1(Br)CNCN1C

18
reactant, positions in Å
C -0.04 -1.90 0.50
N -0.07 -0.77 -0.40
C 1.23 -0.41 -0.96
N 1.03 0.90 -1.56
C 0.12 1.57 -0.62
C -0.58 0.46 0.16
C -1.98 0.56 0.72
C -1.01 0.61 1.58
Br -0.55 0.78 3.37
H 0.33 -2.78 -0.04
H 0.60 -1.73 1.37
H -1.04 -2.12 0.86
H 1.56 -1.14 -1.69
H 1.99 -0.33 -0.17
H 0.53 0.76 -2.43
H -0.58 2.22 -1.15
H 0.70 2.19 0.07
H -3.03 0.58 0.49

18
transition state, 11.2 kcal/mol above the reactant
C 0.21 -1.85 0.73
N 0.31 -0.61 0.01
C 1.32 -0.37 -1.02
N 0.96 0.89 -1.63
C 0.24 1.60 -0.56
C -0.42 0.50 0.24
C -2.36 0.56 0.37
C -1.41 0.63 1.26
Br -1.16 0.61 3.20
H 0.30 -2.69 0.04
H 0.99 -1.94 1.49
H -0.76 -1.90 1.22
H 1.34 -1.18 -1.76
H 2.31 -0.30 -0.55
H 0.29 0.70 -2.37
H -0.48 2.31 -0.95
H 0.95 2.12 0.08
H -3.42 0.40 0.31

18
product, -20.4 kcal/mol relative to the reactant
C -0.19 -1.94 0.50
N 0.12 -0.71 -0.18
C 1.51 -0.45 -0.54
N 1.48 0.87 -1.15
C 0.40 1.58 -0.45
C -0.37 0.49 0.33
C -3.01 0.72 0.38
C -1.81 0.61 0.38
Br 0.21 0.74 2.35
H 0.13 -2.78 -0.12
H 0.32 -2.00 1.47
H -1.26 -2.01 0.67
H 1.88 -1.20 -1.23
H 2.14 -0.43 0.36
H 1.21 0.75 -2.11
H -0.27 2.07 -1.17
H 0.79 2.33 0.23
H -4.07 0.82 0.40

Bond lengths, start to saddle to product (Å; atoms in order): C6-C7 1.51, 1.95, 2.65; C8-Br9 1.86, 1.96, 2.82; C6-Br9 3.23, 3.05, 2.11